Loss of hydrogen fluoride, calculated (electronic energies, gas phase; products apart; closed-shell steps only; ±0.6 kcal/mol)

(barrier, reaction energy; kcal/mol)
C=C(O)C(O)(F)CN | C=C(O)C(=O)CN.F | 41 | 9
OCC(O)(F)C=S | F.O=C(C=S)CO | 47 | 10
C=C1CC1(O)F | C=C1CC1=O.F | 50 | 15
FC1CCONCO1 | C1=COCNOC1.F | 55 | 18
C=C=C(C)C(F)(C=C)OC | C#C/C(C)=C(\C=C)OC.F | 57 | 14
C=C[C@H](C)[C@@](C)(F)CC | C=C/C(C)=C(/C)CC.F | 57 | 13
N[C@H]1CC[C@@H](F)[SiH2]1 | F.NC1CC=C[SiH2]1 | 58 | 6
CB[C@H]1CC[C@H](F)P1C | CBC1CC=CP1C.F | 58 | 9
C[C@H](CF)[C@H](C)C1=[O+][BH2-]1 | C=C(C)C(C)C1=[O+][BH2-]1.F | 63 | 12
CCC(C)P(F)SC | CC/C(C)=P\SC.F | 64 | 36
CC(F)=C=C(C)CF | C=C(C#CC)CF.F | 64 | 9
C=C1CC1(O)F | C=C1C=C1O.F | 68 | 27
CC(N)(C=O)CC(F)F | CC(N)(C=O)/C=C/F.F | 68 | 23
CC(N)(C=O)CC(F)F | CC(N)(C=O)/C=C\F.F | 69 | 24
FC1(Cl)CC(Cl)=C1C=C=S | F.S=C=CC1=C(Cl)C=C1Cl | 76 | 49